FCCF with 11 partners: lowest computed barriers found (gas phase, no zero-point energy; reactants and products apart; closed-shell steps only; machine-learned potential)

methanethiol: CSCCF.F, barrier 281 ± 2 kJ/mol, ΔE -49 ± 2 kJ/mol
hydrogen bromide: F.FCCBr, barrier 213 ± 2 kJ/mol, ΔE -37 ± 2 kJ/mol
ozone: OOOC(F)CF, barrier 115 ± 9 kJ/mol, ΔE -208 ± 2 kJ/mol
dimethylborane: C.CBC(F)CF, barrier 149 ± 2 kJ/mol, ΔE -3 ± 2 kJ/mol
vinyl alcohol: C=COCCF.F, barrier 261 ± 2 kJ/mol, ΔE -16 ± 2 kJ/mol
trimethylphosphine: C=CF.C[PH](C)(C)F, barrier 226 ± 2 kJ/mol, ΔE +33 ± 2 kJ/mol
methylenetrimethylphosphorane: CP(C)(C)(F)CCCF, barrier 203 ± 3 kJ/mol, ΔE -203 ± 3 kJ/mol
isoprene: CC(C)=CCC(F)CF, barrier 228 ± 9 kJ/mol, ΔE -103 ± 3 kJ/mol
hydroxyborane: OBC(F)CF.[H][H], barrier 195 ± 2 kJ/mol, ΔE +7 ± 2 kJ/mol
2-methoxybutadiene: C=C[C@](C)(OC)[C@H](F)CF, barrier 238 ± 9 kJ/mol, ΔE -76 ± 3 kJ/mol
aniline: F.FCCNc1ccccc1, barrier 261 ± 4 kJ/mol, ΔE -28 ± 3 kJ/mol